Isomers, calculated energies in kcal/mol (electronic energies, gas phase; best shapes found; from a machine-learned potential, ±0.7 kcal/mol)

N/C(O)=C(\OC=O)C(=O)F < NC(=O)/C(OC=O)=C(/O)F < NC(=O)[C@@]12O[C@@H]1O[C@@]2(O)F < N=C(O)[C@@]12O[C@@H]1O[C@@]2(O)F
0.0, 13.5, 46.0, 56.7

---

C[C@@H]1[C@H](O)C(=O)[C@H](NO)N1C < C=CN(C)C(NO)/C(O)=C/O < C=CN(C)[C@@H]1N(O)[C@@]1(O)CO
0.0, 22.0, 32.1